Computed reactions, easiest found (electronic energies, gas phase; products apart; ±0.6 kcal/mol)

reaction, barrier, reaction energy (kcal/mol)
CN(N)[C@H]1OC[C@@H]1N -> C=O.CN(N)/C=C/N | 45.0 | +17.0
CN(N)[C@H]1OC[C@@H]1N -> CN(N)CC(N)C=O | 68.1 | -12.3
CN(N)[C@H]1OC[C@@H]1N -> C=N[C@H]1OC[C@@H]1N.N | 73.2 | -7.1
CN(N)[C@H]1OC[C@@H]1N -> CNN.NC1=COC1 | 75.8 | +35.2
CN(N)[C@H]1OC[C@@H]1N -> CN(N)[C]OCC=N.[H][H] | 83.6 | +48.5
CN(N)[C@H]1OC[C@@H]1N -> COC(C=N)N(C)N | 97.5 | +1.4